Computed reactant, transition state and product (gas phase, electronic energies; from a machine-learned potential, ±1.5 kJ/mol)

CCC/C(C)=C(/C)OC → C=C.C=C(C)C(C)OC (loss of ethylene)

Reactant (Å):
C -0.56 2.02 1.70
C 0.64 1.18 2.10
C 0.66 -0.19 1.40
C 0.72 -0.09 -0.10
C 1.96 0.55 -0.64
C -0.29 -0.50 -0.87
C -0.35 -0.43 -2.37
O -1.45 -0.97 -0.27
C -1.88 -2.23 -0.74
H -0.56 2.21 0.62
H -0.56 2.98 2.21
H -1.49 1.50 1.93
H 1.56 1.72 1.87
H 0.63 1.02 3.18
H 1.54 -0.75 1.75
H -0.23 -0.75 1.70
H 1.95 1.63 -0.50
H 2.84 0.17 -0.11
H 2.12 0.35 -1.70
H 0.42 0.22 -2.77
H -1.32 -0.04 -2.68
H -0.23 -1.41 -2.83
H -1.10 -2.98 -0.62
H -2.74 -2.51 -0.14
H -2.19 -2.20 -1.79

Transition state (Å), 256 kJ/mol above it:
C -0.56 1.82 1.36
C 0.37 1.13 2.15
C 0.88 -0.69 1.28
C 0.83 -0.37 -0.07
C 2.04 0.22 -0.73
C -0.45 -0.03 -0.59
C -0.63 0.35 -2.04
O -1.55 -0.73 -0.05
C -1.65 -2.06 -0.52
H -0.56 1.04 0.13
H -0.25 2.74 0.88
H -1.61 1.75 1.60
H 1.37 1.52 2.22
H 0.02 0.62 3.04
H 1.84 -0.87 1.75
H 0.05 -1.22 1.71
H 1.98 1.31 -0.74
H 2.95 -0.06 -0.19
H 2.14 -0.11 -1.76
H 0.09 1.12 -2.33
H -1.63 0.75 -2.18
H -0.50 -0.50 -2.71
H -0.75 -2.63 -0.29
H -2.50 -2.50 -0.01
H -1.83 -2.09 -1.60

Product (Å), at 114 kJ/mol:
C -0.35 3.27 1.61
C 0.54 2.37 2.03
C 0.90 -1.49 1.08
C 0.78 -0.63 0.06
C 1.96 0.07 -0.53
C -0.57 -0.23 -0.50
C -0.60 -0.23 -2.03
O -1.64 -0.98 0.06
C -1.81 -2.28 -0.48
H -0.76 0.79 -0.16
H -0.07 4.29 1.41
H -1.39 3.01 1.48
H 1.58 2.64 2.16
H 0.27 1.35 2.23
H 1.87 -1.72 1.49
H 0.03 -1.96 1.52
H 1.80 1.14 -0.57
H 2.86 -0.13 0.05
H 2.15 -0.27 -1.56
H 0.07 0.54 -2.41
H -1.61 -0.00 -2.37
H -0.29 -1.19 -2.44
H -0.87 -2.83 -0.51
H -2.51 -2.79 0.17
H -2.23 -2.24 -1.49

Changing bonds at start, saddle and product (Å; atoms numbered as listed): C1–H10 1.09, 1.46, 3.08; C2–C3 1.53, 2.08, 3.99; C6–H10 3.11, 1.30, 1.09